NCC=O with 5 partners: lowest calculated barriers found (gas phase, electronic energies; relative to separate molecules; machine-learned potential, ±0.6 kcal/mol)

| partner | products | barrier (kcal/mol) | reaction energy (kcal/mol) |
|---|---|---|---|
| cyclopentadiene | NC[C@H]1O[C@H]2C=C[C@@H]1C2 | 21 | -9 |
| water | NCC(O)O | 24 | -14 |
| hydrogen cyanide | OC1CNC=N1 | 33 | -22 |
| performic acid | O=CCNC(O)OO | 35 | -3 |
| N,N-dimethylvinylamine | CC(NCC=O)N(C)C | 43 | -15 |